Calculated reactions, lowest barriers found (gas phase, no zero-point energy; relative to separate molecules; products in contact; closed-shell steps only)

Reactant: C=C1NC2CN12.CC1(Br)NC1=S
Product: CC1(Br)N=C1[S-].CC1=[N+]2CC2N1
Barrier: 7.5 ± 0.8 kcal/mol
Reaction energy: -6.6 ± 0.9 kcal/mol

Reactant: C=C1NC2CN12.CC1(Br)NC1=S
Product: CC1=NC1=S.CC1=[N+]2CC2N1.[Br-]
Barrier: 13.7 ± 0.8 kcal/mol
Reaction energy: -8.3 ± 0.9 kcal/mol

Reactant: CC(S)C(N)N.N=NP1=[NH+]NC=1[O-]
Product: CC(SN/C([O-])=P(=[NH2+])/N=N)C(N)N
Barrier: 58.0 ± 2.2 kcal/mol
Reaction energy: -47.3 ± 0.9 kcal/mol

Reactant: C=C/C=C/[SiH3].CC/N=C1\CO1
Product: C=C[C@@H](C[SiH3])[C@@]1(/N=C\C)CO1
Barrier: 34.4 ± 0.8 kcal/mol
Reaction energy: -24.8 ± 0.8 kcal/mol

Reactant: C=C/C=C/[SiH3].CC/N=C1\CO1
Product: CCN1C(=O)CCC1/C=C/[SiH3]
Barrier: 40.7 ± 0.8 kcal/mol
Reaction energy: -79.9 ± 0.8 kcal/mol